Loss of propene: 9 computed examples (gas phase, electronic energies; products apart; closed-shell steps only)

barrier, reaction energy in kcal/mol
C=CCC(C=O)C(=C)O>>C=C(O)C=C=O.C=CC  68.9 ± 0.4  18.9 ± 0.4
C=C(C)OCS[SiH2]C>>C=CC.C[SiH]1OCS1  62.9 ± 0.6  -18.5 ± 0.6
C#CC(Br)(CCC)NS>>C=C=C(Br)NS.C=CC  60.8 ± 0.6  27.8 ± 0.6
CCCC(F)(Cl)C(=S)C(C)C>>C=CC.CC(C)/C(S)=C(\F)Cl  56.3 ± 0.8  33.1 ± 0.8
C=C(C)/C(S)=C/CC>>C=CC.CCC=C=S  76.2 ± 0.6  29.2 ± 0.6
CCCN(N)/C=C\Br>>C=CC.N/N=C\CBr  59.5 ± 0.6  8.2 ± 0.6
C=C=C([SiH3])/C=N\CC(C)C>>C=C=C([SiH3])CN=C.C=CC  61.6 ± 0.7  27.9 ± 0.7
C=CCC([SiH3])NC>>C/N=C\[SiH3].C=CC  101.5 ± 0.5  18.9 ± 0.5
C=CCC([SiH3])NC>>C/N=C/[SiH3].C=CC  45.8 ± 0.5  16.8 ± 0.5